Calculated reactions, lowest barriers found (electronic energies, gas phase; products apart; ±3 kJ/mol)

From COC(=O)N(OC)C(=O)O
1. CO/N=C(/O)OC.O=C=O; barrier 70 kJ/mol; energy change 60 kJ/mol
2. C=O.COC(=O)N=C(O)O; barrier 245 kJ/mol; energy change -78 kJ/mol
3. C=O.CO/C(O)=N\C(=O)O; barrier 249 kJ/mol; energy change -24 kJ/mol
4. C=O.CO/C(O)=N/C(=O)O; barrier 259 kJ/mol; energy change -76 kJ/mol
5. COC1(O)CON1C(=O)O; barrier 413 kJ/mol; energy change 111 kJ/mol